Computed reactions, easiest found (electronic energies, gas phase; products apart; machine-learned potential)

**FC1=C[C@H]2CC[C@@H]1C2**

| product | reaction energy (kJ/mol) | barrier (kJ/mol) |
|---|---|---|
| C=C.FC1=CCC=C1 | +122 ± 2 | 199 ± 2 |
| F[C@@H]1[C@@H]2CC[C@H]3[C@@H]2[C@@H]13 | +61 ± 2 | 371 ± 9 |
| F[C@@]12C[C@H]3CC[C@@H]1[C@H]32 | +83 ± 2 | 378 ± 9 |

**CS(=O)C1=CC2CCC1C2**

| product | reaction energy (kJ/mol) | barrier (kJ/mol) |
|---|---|---|
| [CH2-][S+](O)C1=CC2CCC1C2 | +124 ± 3 | 208 ± 3 |
| C=S(=O)=C1C[C@H]2CC[C@@H]1C2 | +174 ± 3 | 283 ± 3 |
| C[S+](O)[C-]1C2CC3C(C2)C13 | +121 ± 3 | 285 ± 3 |
| C[S+]1OCCC2CC=C[C-]21 | +125 ± 3 | 336 ± 9 |
| C[S+](O)[C-]1C2CCC3C1C23 | +207 ± 3 | 365 ± 3 |